Computed reactions and their energies (gas phase, electronic energies; relative to separate molecules; from a machine-learned potential, ±1.1 kcal/mol)

reactant: CS([CH2:1]C(=O)OP(=O)(O)O)=[O:2].c1n[cH:4][cH:3][nH]1
product: C[S+](/[CH:1]=C(\[O-])OP(=O)(O)O)[O:2][CH:3]1NC=N[CH2:4]1
bonds: broken C1–H5; formed O2–C3, H5–C4
reaction energy: 18 kcal/mol